Calculated reaction path (electronic energies, gas phase; machine-learned potential, ±0.6 kcal/mol)

CC/C(C)=C/C(=C=N)C(=O)Cl → CC/C(C)=C/C1=C(Cl)OC1=N (ring closure (ring of 4))

Start (Å)
C 0.086 0.633 -2.850
C 0.177 -0.606 -1.960
C -0.153 -0.305 -0.525
C -1.562 0.113 -0.237
C 0.802 -0.375 0.412
C 0.611 -0.019 1.837
C 0.763 -0.947 2.779
N 1.051 -1.763 3.625
C 0.302 1.312 2.370
O 0.052 1.585 3.503
Cl 0.346 2.603 1.139
H 0.766 1.407 -2.495
H 0.351 0.389 -3.878
H -0.922 1.046 -2.855
H -0.515 -1.367 -2.331
H 1.181 -1.027 -2.019
H -2.262 -0.570 -0.721
H -1.756 1.111 -0.633
H -1.774 0.129 0.830
H 1.797 -0.693 0.124
H 0.328 -2.355 4.019

Saddle point (Å), 26.7 kcal/mol above the start
C 0.300 0.515 -2.949
C 0.224 -0.701 -2.027
C -0.170 -0.326 -0.627
C -1.549 0.235 -0.451
C 0.694 -0.483 0.389
C 0.457 -0.014 1.748
C 0.588 -0.659 3.005
N 0.836 -1.601 3.722
C 0.108 1.169 2.358
O 0.074 1.012 3.636
Cl -0.219 2.677 1.634
H 1.026 1.235 -2.572
H 0.600 0.221 -3.954
H -0.663 1.018 -3.023
H -0.511 -1.406 -2.426
H 1.187 -1.211 -2.010
H -2.262 -0.352 -1.031
H -1.611 1.265 -0.805
H -1.854 0.224 0.593
H 1.652 -0.950 0.192
H 0.765 -1.569 4.726

Product (Å), 19.1 kcal/mol from the start
C 0.394 0.258 -3.052
C 0.215 -0.807 -1.972
C -0.184 -0.235 -0.641
C -1.462 0.546 -0.606
C 0.572 -0.458 0.447
C 0.320 0.043 1.778
C 0.581 -0.485 3.134
N 1.063 -1.498 3.675
C -0.139 1.133 2.429
O 0.047 0.710 3.749
Cl -0.728 2.665 2.098
H 1.146 0.988 -2.756
H 0.710 -0.198 -3.989
H -0.538 0.792 -3.239
H -0.561 -1.508 -2.294
H 1.136 -1.379 -1.859
H -2.205 0.074 -1.249
H -1.320 1.564 -0.973
H -1.866 0.609 0.402
H 1.445 -1.095 0.356
H 1.046 -1.420 4.689

Bond lengths, start to saddle to product (Å; atoms in order): C7-O10 2.73, 1.86, 1.45


O=C1CN[C@H](F)O[C@H]1S → F.O=C1CN=COC1S (loss of hydrogen fluoride)

Start (Å)
O 2.380 0.138 0.070
C 1.183 0.230 -0.008
C 0.448 0.278 -1.330
N -0.687 -0.641 -1.284
C -1.508 -0.496 -0.142
F -2.133 0.764 -0.130
O -0.802 -0.639 1.030
C 0.248 0.327 1.198
S 1.055 0.089 2.769
H 0.147 1.320 -1.498
H 1.135 -0.026 -2.115
H -1.241 -0.594 -2.127
H -2.303 -1.234 -0.141
H -0.200 1.324 1.209
H 2.072 -0.622 2.272

Saddle point (Å), 37.3 kcal/mol above the start
O 2.456 0.126 0.110
C 1.261 0.191 0.004
C 0.551 0.169 -1.329
N -0.785 -0.389 -1.241
C -1.300 -0.806 -0.109
F -2.709 0.754 -0.653
O -0.663 -0.805 1.030
C 0.299 0.295 1.183
S 1.053 0.240 2.782
H 0.482 1.202 -1.678
H 1.156 -0.391 -2.038
H -1.613 0.142 -1.638
H -2.251 -1.310 -0.103
H -0.297 1.205 1.095
H 2.151 -0.404 2.364

Product (Å), -1.5 kcal/mol from the start
O 2.452 0.151 0.208
C 1.253 0.255 0.205
C 0.434 0.390 -1.056
N -0.920 -0.131 -0.957
C -1.300 -0.682 0.120
F -2.519 0.041 -3.059
O -0.634 -0.758 1.287
C 0.392 0.250 1.465
S 1.284 -0.027 2.977
H 0.390 1.448 -1.327
H 0.952 -0.125 -1.864
H -1.951 -0.037 -2.307
H -2.261 -1.177 0.173
H -0.121 1.211 1.539
H 2.341 -0.589 2.375

Bond lengths, start to saddle to product (Å; atoms in order): N4-H12 1.01, 1.06, 1.70; C5-F6 1.41, 2.17, 3.48; F6-H12 2.57, 1.60, 0.95


CCC/C(NC)=C(/C)N → C=C.C=C(NC)C(C)N (loss of ethylene)

Start (Å)
C 0.528 -1.056 2.184
C 0.536 -1.796 0.854
C 1.029 -0.950 -0.327
C 0.136 0.201 -0.717
N -0.751 -0.075 -1.791
C -1.694 -1.168 -1.597
C 0.261 1.445 -0.212
C -0.604 2.602 -0.611
N 1.343 1.832 0.616
H 1.538 -0.760 2.475
H 0.129 -1.684 2.980
H -0.085 -0.157 2.123
H -0.470 -2.160 0.643
H 1.175 -2.679 0.936
H 2.036 -0.585 -0.106
H 1.136 -1.590 -1.205
H -1.234 0.757 -2.086
H -2.344 -1.227 -2.468
H -1.158 -2.113 -1.525
H -2.313 -1.057 -0.700
H -0.169 3.159 -1.443
H -0.706 3.300 0.221
H -1.608 2.289 -0.890
H 1.812 1.055 1.052
H 1.053 2.479 1.334

Saddle point (Å), 60.0 kcal/mol above the start
C -0.203 -0.504 2.120
C 0.262 -1.600 1.363
C 1.037 -1.074 -0.403
C 0.286 0.048 -0.781
N -0.854 -0.106 -1.537
C -1.329 -1.392 -1.987
C 0.391 1.216 0.044
C -0.519 2.393 -0.228
N 1.728 1.677 0.365
H 0.417 -0.116 2.918
H -1.269 -0.378 2.255
H -0.044 0.619 1.080
H -0.480 -2.287 0.979
H 1.168 -2.092 1.689
H 2.054 -0.903 -0.081
H 0.934 -1.984 -0.978
H -1.518 0.642 -1.520
H -2.230 -1.241 -2.575
H -0.589 -1.876 -2.626
H -1.564 -2.071 -1.163
H -0.311 2.835 -1.202
H -0.349 3.159 0.527
H -1.573 2.118 -0.171
H 2.395 0.920 0.352
H 1.738 2.059 1.304

Product (Å), 19.5 kcal/mol from the start
C -0.969 -0.371 3.971
C -0.393 -1.180 3.085
C 0.580 -1.523 -0.567
C 0.336 -0.284 -1.027
N -0.241 0.007 -2.246
C -0.382 -1.043 -3.225
C 0.623 0.941 -0.191
C -0.663 1.578 0.318
N 1.336 1.923 -1.018
H -0.472 -0.091 4.889
H -1.958 0.032 3.804
H 1.212 0.615 0.672
H -0.885 -1.461 2.165
H 0.595 -1.586 3.254
H 1.002 -1.649 0.418
H 0.349 -2.411 -1.135
H 0.062 0.902 -2.595
H -0.732 -0.613 -4.160
H 0.558 -1.576 -3.407
H -1.120 -1.772 -2.888
H -1.293 1.879 -0.517
H -0.436 2.458 0.922
H -1.212 0.874 0.939
H 2.282 1.611 -1.196
H 1.400 2.806 -0.529

Bond lengths, start to saddle to product (Å; atoms in order): C1-H12 1.09, 1.54, 4.08; C2-C3 1.53, 2.00, 3.79; C7-H12 2.85, 1.27, 1.09